Isomers by computed energy, kcal/mol (electronic energies, gas phase; best shapes found; ±0.5 kcal/mol)

CC(=N)C(N)(F)CO < C=C(N)C(N)(F)CO < C[C@@]1(N)OC[C@@]1(N)F
0, 1, 5

C=C1CCN[C@@H]2CCO[C@@]12O < C=C1CCNC(CCO)C1=O < C=CC(=C)[C@]1(O)OCC[C@H]1N < C=C1CCN=CC1(O)OCC < C=C(CCN)C1(O)C=CCO1
0, 3, 12, 13, 16

ClC1=C(Cl)CCC1 < ClCC1=C(Cl)CC1 < ClC(Cl)=C1CCC1 < C=C(Cl)C1(Cl)CC1 < Cl[C@@H]1[C@@H]2CC[C@]12Cl
0, 22, 25, 26, 30

Pn1ccnc1 < C1=CNPC=N1 < C1=NCC=NP1 < C1=NCCN=P1 < C1=NC2PN2C1 < C1=NC2CN2P1
0, 13, 16, 23, 28, 29

CC(C)(C=O)P(N)S < C[C@@]1(P(N)S)C[C@H]1O < C[C@@]1(P([NH3+])[S-])C[C@H]1O
0, 19, 29

CC[C@@]1([C@@H](C)N)CP1O < CC/C(=C\PO)C(C)N < CC[C@@]1(CPO)N[C@@H]1C < CC[C@H]([C@@H]1OP1)[C@@H](C)N
0, 6, 15, 21

CC(C)=CC[SiH2]O < C=C(C)C(O)C[SiH3] < C/C(=C/C[SiH3])CO < C[C@@H](CO)[C@@H]1C[SiH2]1
0, 43, 45, 56

C=NC(=N)C=O < C=NC1=CON1 < C1N=C2NOC12 < C=NC1[C]ON1
0, 60, 97, 99

CCCN(C)C#N < CC1CN(C)C1=N < C=NCC(C)C=N < CC1=C([NH-])[NH+](C)C1
0, 5, 11, 47

NCC1=CNCC1=O < NCc1c[nH]cc1O < O=C1CNCC12CN2 < NCC1C=[NH+]C=C1[O-] < OC12CNC=C1CN2 < NCC1=CN2CC12O
0, 1, 21, 25, 44, 64